Computed reactant, transition state and product (gas phase, electronic energies; from a machine-learned potential, ±3 kJ/mol)

CC=C=C(N=C=O)OC → C/C=C1/C(=O)N=C1OC (ring closure (ring of 4))

Start (Å)
C 2.0 -2.1 -0.5
C 1.2 -1.4 0.5
C 0.4 -0.4 0.2
C -0.4 0.6 -0.2
N -1.8 0.4 -0.6
C -2.5 -0.6 -0.6
O -3.2 -1.5 -0.7
O -0.0 1.9 -0.3
C -0.8 2.8 0.5
H 1.8 -3.1 -0.5
H 1.9 -1.7 -1.5
H 3.1 -2.0 -0.3
H 1.2 -1.7 1.5
H -0.4 3.8 0.3
H -1.8 2.8 0.1
H -0.8 2.5 1.5

Saddle point (Å), 90 kJ/mol above the start
C 2.1 -1.5 -0.6
C 1.1 -1.6 0.5
C 0.0 -0.8 0.7
C -0.5 0.3 0.1
N -1.9 0.2 -0.1
C -2.1 -0.9 0.6
O -2.8 -1.6 1.2
O 0.0 1.5 -0.0
C -0.9 2.6 -0.3
H 2.0 -2.4 -1.3
H 1.9 -0.6 -1.2
H 3.1 -1.4 -0.2
H 1.2 -2.4 1.1
H -0.2 3.5 -0.4
H -1.4 2.5 -1.2
H -1.6 2.7 0.5

Product (Å), -56 kJ/mol from the start
C 2.2 -1.2 0.0
C 0.8 -1.7 0.5
C -0.3 -0.9 0.4
C -0.7 0.4 -0.1
N -2.0 0.3 0.2
C -1.8 -1.0 0.8
O -2.5 -1.8 1.3
O -0.1 1.4 -0.6
C -0.9 2.5 -0.9
H 2.5 -1.9 -0.7
H 2.1 -0.2 -0.4
H 2.9 -1.2 0.9
H 0.7 -2.7 0.9
H -0.2 3.2 -1.4
H -1.6 2.2 -1.6
H -1.3 2.9 -0.0

Changing bonds at start, saddle and product (Å; atoms numbered as listed): C3–C6 2.96, 2.13, 1.51